Addition, calculated reaction energy (gas phase, no zero-point energy; relative to the pair in contact; from a machine-learned potential, ±0.9 kcal/mol)

(reaction energy; kcal/mol)
C=CC/C=C\[N+](=O)[O-].C=[N+]([O-])[O-]>>C=CCC(C=[N+]([O-])[O-])O[N+](=C)[O-]  0.4
O=CC(=O)Cc1ccccc1.[Cl-]>>[O-]/C(=C\c1ccccc1)C(O)Cl  11.0
CP(C)/C=N\[C-]=S.O>>CP(C)C/N=C(\O)[S-]  -20.4
C=[N+]([O-])[O-].c1cc(C2CO2)ccn1>>[O-]N([O-])C[C@@H]1C=[N+]=CC=C1[C@@H]1CO1  19.6
C=[N+]([O-])[O-].c1cc(C2CO2)ccn1>>[O-]N([O-])C[C@@H]1C=[N+]=CC=C1[C@H]1CO1  21.3
C=CC/C=C\[N+](=O)[O-].C=[N+]([O-])[O-]>>C=CCC(C=[N+]([O-])[O-])C[N+](=O)[O-]  -23.4
C=[N+]([O-])[O-].c1cc(C2CO2)ccn1>>O=[N+]([O-])CC1(C2CO2)C=C[N-]C=C1  15.9
C=[N+]([O-])[O-].CS(=O)(=O)C1=CC(=O)C=CC1=O>>CS(=O)(=O)C1=CC([O-])=CC(C[N+](=O)[O-])C1=O  -13.7